Computed reactant, transition state and product (gas phase, electronic energies; machine-learned potential, ±0.02 eV)

C=C1CC(PC)C1=C → C=C1CC=C1C.C=P

19
reactant, positions in Å
C -2.554 -1.137 0.371
C -1.254 -1.050 0.096
C -0.376 -1.521 -1.054
C 0.765 -0.618 -0.474
P 1.061 0.844 -1.566
C 1.810 2.038 -0.384
C -0.104 -0.391 0.749
C 0.111 0.096 1.973
H -2.965 -0.670 1.255
H -3.233 -1.673 -0.278
H -0.141 -2.582 -1.001
H -0.716 -1.277 -2.060
H 1.718 -1.116 -0.298
H -0.268 1.329 -1.500
H 1.231 2.136 0.531
H 1.889 3.012 -0.866
H 2.819 1.706 -0.139
H 1.080 0.472 2.270
H -0.679 0.100 2.712

19
transition state, 1.87 eV above the reactant
C -2.452 -0.870 0.321
C -1.148 -0.952 0.028
C -0.348 -1.605 -1.100
C 0.886 -0.918 -0.460
P 1.169 0.799 -1.481
C 1.533 2.040 -0.327
C 0.083 -0.511 0.664
C 0.441 0.399 1.699
H -2.789 -0.356 1.211
H -3.198 -1.318 -0.318
H -0.322 -2.692 -1.042
H -0.597 -1.300 -2.117
H 1.868 -1.372 -0.405
H -0.215 1.043 -1.625
H 0.848 1.323 1.032
H 0.885 2.905 -0.272
H 2.571 2.217 -0.075
H 1.340 0.140 2.253
H -0.364 0.723 2.351

19
product, 1.17 eV relative to the reactant
C -2.400 -0.566 0.069
C -1.140 -0.998 0.017
C -0.362 -1.950 -0.900
C 0.814 -1.583 -0.006
P 1.341 1.286 -1.767
C 1.612 2.727 -0.980
C 0.093 -0.752 0.781
C 0.391 0.123 1.941
H -2.717 0.137 0.827
H -3.138 -0.908 -0.643
H -0.682 -2.991 -0.865
H -0.287 -1.623 -1.938
H 1.854 -1.876 -0.012
H -0.042 1.164 -1.476
H 0.291 1.173 1.659
H 0.856 3.287 -0.447
H 2.608 3.152 -0.982
H 1.405 -0.038 2.298
H -0.303 -0.066 2.760

Changing bonds at start, saddle and product (Å; atoms numbered as listed): C4–P5 1.85, 2.02, 3.41; C6–H15 1.09, 1.68, 3.34; C8–H15 2.74, 1.21, 1.09